Substituent effects on [R]CN=C=N with bromide (substitution at carbon), calculated (gas phase, electronic energies; relative to the pair in contact; products in contact; lowest routes found; from a machine-learned potential)

R = acetamido: CC(=O)NCN=C=N.[Br-] → CC(=O)NCBr.N#C[NH-]

| R | barrier (kcal/mol) | reaction energy (kcal/mol) |
|---|---|---|
| isopropenyl | 37.2 ± 0.6 | 26.4 ± 0.7 |
| dimethylphosphino | 37.3 ± 0.6 | 23.1 ± 0.6 |
| fluoromethyl | 41.0 ± 0.5 | 25.4 ± 0.6 |
| benzyl | 37.1 ± 0.9 | 21.7 ± 0.9 |
| 4-cyanophenyl | 31.9 ± 0.9 | 20.5 ± 1.0 |
| 4-pyridyl | 33.3 ± 0.8 | 21.4 ± 0.9 |
| oxiranyl | 36.6 ± 0.6 | 24.0 ± 0.7 |
| acetamido | 44.2 ± 0.6 | 20.9 ± 0.7 |
| chloromethyl | 39.8 ± 0.5 | 23.8 ± 0.6 |
| dihydroxyboryl | 38.3 ± 0.6 | 24.0 ± 0.7 |
| propargyl | 41.8 ± 0.6 | 26.5 ± 0.7 |
| cyano | 34.1 ± 0.5 | 22.6 ± 0.6 |
| H | 36.0 ± 0.4 | 26.1 ± 0.4 |